Computed reactions and barriers (electronic energies, gas phase; products apart; from a machine-learned potential, ±0.5 kcal/mol)

reactant: C1O[CH:2]([NH2:1])N=N[CH2:3]1
product: C1O[CH:2]=NN=[CH:3]1.[NH3:1]
bonds: broken N1-C2, C3-H4; formed N1-H4
barrier: 43.0 kcal/mol
reaction energy: +6.5 kcal/mol

reactant: C1CO[CH:2]([NH2:1])[N:3]=N1
product: C(CO[CH:2]=[NH:1])N=[NH:3]
bonds: broken N1-H4, C2-N3; formed N3-H4
barrier: 51.2 kcal/mol
reaction energy: +2.2 kcal/mol

reactant: N[CH:1]1N=N[CH2:2]CO1
product: N[C:1]1=NN=[CH:2]CO1.[H:3][H:4]
bonds: broken C1-H3, C2-H4; formed H3-H4
barrier: 54.1 kcal/mol
reaction energy: +12.6 kcal/mol

reactant: C1C[O:3][CH:2]([NH2:1])N=N1
product: C(C[OH:3])/N=N\[CH:2]=[NH:1]
bonds: broken N1-H4, C2-O3; formed O3-H4
barrier: 58.9 kcal/mol
reaction energy: +15.0 kcal/mol

reactant: N[CH:1]1N=[N:2]C[CH2:3][O:4]1
product: N/[CH:1]=N/[NH:2]C[CH:3]=[O:4]
bonds: broken C1-O4, C3-H5; formed N2-H5
barrier: 65.5 kcal/mol
reaction energy: -5.5 kcal/mol

reactant: N[CH:1]1N=N[CH2:2]C[O:3]1
product: N/[CH:1]=N/N=[CH:2]\C[OH:3]
bonds: broken C1-O3, C2-H4; formed O3-H4
barrier: 67.1 kcal/mol
reaction energy: -8.8 kcal/mol